Computed activation energies (gas phase, no zero-point energy; closed-shell steps only; from a machine-learned potential)

# CPCC(C)C/C(C)=C/N

| product | barrier (kcal/mol) |
|---|---|
| C[C@@H]1CP(C)[C@](C)(CN)C1 | 55.4 ± 0.7 |

# CN1C/C1=C(\Cl)CF

| product | barrier (kcal/mol) |
|---|---|
| C[NH+]1C/C1=C(\Cl)[CH-]F | 62.9 ± 0.6 |

# NCCC#CC1CC1

| product | barrier (kcal/mol) |
|---|---|
| C=C=CC1CC1.C=N | 52.1 ± 0.6 |
| C=CC#CC1CC1.N | 64.6 ± 0.6 |
| C=CCC#CCCN | 65.9 ± 2.1 |
| C=C=C(CN)C1CC1 | 68.3 ± 0.6 |
| C=N.CC#CC1CC1 | 77.0 ± 2.1 |
| C1=C(C2CC2)NCC1 | 79.5 ± 0.6 |
| CCC=C=C=CCN | 79.5 ± 0.6 |

# C=C=C[C@@](C)(O)[C@H](CC)N=C

| product | barrier (kcal/mol) |
|---|---|
| C=C=C/C(C)=C(/CC)N=C.O | 72.6 ± 0.8 |
| C=C=C=C(C)C(CC)N=C.O | 73.4 ± 0.8 |
| C=C=CC(C)=O.C=NCCC | 88.6 ± 0.8 |
| C.C=C=CC(=O)C(CC)N=C | 93.5 ± 0.8 |

# [BH3-]/[O+]=C(/Cl)CF

| product | barrier (kcal/mol) |
|---|---|
| BOC(Cl)CF | 13.8 ± 0.4 |

# CC(CBr)(NS)C(=O)[SiH3]

| product | barrier (kcal/mol) |
|---|---|
| C/C(CBr)=[NH+]/[S-].O=C[SiH3] | 46.0 ± 0.6 |
| CC(CBr)(N[SiH3])C(=O)S | 50.6 ± 0.7 |
| C/C(CBr)=N\S.[C-]#[O+].[SiH4] | 62.7 ± 0.6 |
| C=C(CBr)NS.O=C[SiH3] | 71.7 ± 0.6 |

# CSC(C)(N)CO

| product | barrier (kcal/mol) |
|---|---|
| C=C(N)CO.CS | 48.0 ± 0.5 |
| CC(=N)CO.CS | 51.2 ± 0.5 |
| C=C(CO)SC.N | 76.4 ± 0.5 |
| CSCC(N)CO | 80.2 ± 0.6 |
| C=O.CSC(C)N | 94.9 ± 0.5 |

# CCC/C(N)=C(/C)CN

| product | barrier (kcal/mol) |
|---|---|
| C=C(C)/C(N)=C/CC.N | 56.4 ± 0.6 |
| C/C=C(\N)CCC.C=N | 73.0 ± 2.1 |
| C=C(C)C(=N)CCC.N | 75.8 ± 0.6 |
| CC/C=C(/[NH3+])[C-](C)CN | 76.4 ± 0.6 |
| CCCC(=N)C(C)CN | 77.0 ± 0.6 |
| CCC[C@@H](N)[C@@]1(C)CN1 | 83.9 ± 0.6 |

# ClC1=NSC2OC2=CO1

| product | barrier (kcal/mol) |
|---|---|
| O=CC1=COC(Cl)=NS1 | 54.9 ± 0.6 |
| O=C1C=COC(Cl)=NS1 | 75.7 ± 0.6 |
| OC1C#COC(Cl)=NS1 | 89.2 ± 0.8 |

# O=C(S)[NH2+][BH-]1OC(F)C1=O

| product | barrier (kcal/mol) |
|---|---|
| NB1OC(F)C1=O.O=CS | 32.5 ± 0.7 |
| NBC(=O)C(F)OC(=O)S | 32.6 ± 0.8 |
| O=CC(F)OBNC(=O)S | 34.3 ± 0.8 |

# CCNC1(S)CC1=C=S

| product | barrier (kcal/mol) |
|---|---|
| CC/[NH+]=C(\S)CC#C[S-] | 8.5 ± 0.6 |
| CC/N=C1\CC1=C=S.S | 50.1 ± 0.7 |

# OC[C@@]1(C=S)C[C@@H]2C[C@@H]2S1

| product | barrier (kcal/mol) |
|---|---|
| S[C@@H]1OC[C@]12C[C@@H]1C[C@@H]1S2 | 47.0 ± 0.7 |
| O/C=C(/C=S)C[C@@H]1C[C@@H]1S | 57.3 ± 2.1 |
| C=C1CSC(C=S)(CO)C1 | 68.1 ± 0.7 |
| CC1=CCC(C=S)(CO)S1 | 70.0 ± 2.1 |
| S=C[C@@]12CO[C@@H](CCS1)C2 | 76.6 ± 0.7 |
| C1[C@H]2C[C@]3(COSC3)S[C@@H]12 | 77.0 ± 0.7 |
| C=O.S=C[C@@H]1C[C@@H]2C[C@@H]2S1 | 92.2 ± 0.7 |